Calculated reactions (gas phase, electronic energies; relative to separate molecules; closed-shell steps only; machine-learned potential, ±0.02 eV)

N#CC(=O)OCF
  C=O.N#CC(=O)F   barrier 2.69 eV
  N=C=C=O.O=CF   barrier 3.02 eV
  [O-]C1=C=[NH+]C(F)O1   barrier 3.57 eV
  O=C=O.[C-]#[N+]CF   barrier 3.61 eV
  O=C=C=NOCF   barrier 4.06 eV
  N=C1C(=O)OC1F   barrier 4.17 eV
  N#C[C]O.O=CF   barrier 4.20 eV

C[C@H]1O[C@@H]1N.N=CN1CC1N
  C[C@H]1O[C@@H]1N[C@@H](N)N1C[C@H]1N   barrier 2.22 eV

CCC1C[SiH2]1.O=c1ncc#c[nH]1
  CC[C@H]1C[Si@@H]1C(=C=N)/C=N\C=O   barrier 1.43 eV
  CC[C@H]1[SiH2][C@@H]1C(=O)/N=C\C=C=N   barrier 2.81 eV

C=NC(C)SN.S[C@]12CO[C@H]1C2
  C[C@H](NCS[C@]12CO[C@H]1C2)SN   barrier 0.91 eV
  C[C@@H](SN)N(C)S[C@]12CO[C@H]1C2   barrier 3.28 eV